Easiest computed reactions found for C=CCc1ccccc1, by partner (gas phase, no zero-point energy; relative to separate molecules; closed-shell steps only; ±0.7 kcal/mol)

| partner | products | barrier (kcal/mol) | reaction energy (kcal/mol) |
|---|---|---|---|
| phosphaethene | CPC/C=C/c1ccccc1 | 18 | -33 |
| vinyl alcohol | CC(CC=O)Cc1ccccc1 | 27 | -34 |
| hydrogen bromide | CC(Br)Cc1ccccc1 | 29 | -24 |
| hydrogen fluoride | CC(F)Cc1ccccc1 | 43 | -18 |
| hydroxylamine | CC(Cc1ccccc1)ON | 51 | -20 |
| ethanol | CCOC(C)Cc1ccccc1 | 52 | -20 |
| water | CC(O)Cc1ccccc1 | 55 | -17 |